Loss of acetone: 6 computed examples (electronic energies, gas phase; products apart; closed-shell steps only; machine-learned potential, ±0.5 kcal/mol)

(reaction energy; kcal/mol)
- C#CC(=O)OC(C)C → C=C=C=O.CC(C)=O: 24
- COC(C)(C)ON=S → CC(C)=O.CON=S: 7
- COC(C)(C)OC(N)N → CC(C)=O.COC(N)N: 6
- COC(C)(C)ON=S → CC(C)=O.CSN=O: -5
- C=C=NC(C)(C)O → C=C=N.CC(C)=O: 11
- C=C=NC(C)(C)O → CC#N.CC(C)=O: -17